[1,2] hydrogen shift: 12 computed examples (electronic energies, gas phase; closed-shell steps only; from a machine-learned potential)

barrier, reaction energy in eV
- O=NC(O)P(F)F → [O-]/[NH+]=C(\O)P(F)F: 1.61 ± 0.02, -0.52 ± 0.02
- C=C(CF)C(C)(C)SS → C=C(CF)C(C)(C)[SH]=S: 1.93 ± 0.03, 0.88 ± 0.03
- CCCC(C)=C=C=NS → CCCC(C)=C=C=[NH+][S-]: 2.23 ± 0.03, 0.50 ± 0.03
- COC1=COCC1 → COC1[C]OCC1: 2.63 ± 0.01, 1.73 ± 0.01
- C=C1NC=CN1CN → C=C1[N-]CC=[N+]1CN: 2.72 ± 0.02, 1.53 ± 0.02
- COSC → [CH2-][SH+]OC: 2.85 ± 0.01, 1.63 ± 0.01
- BN(C#CNC)CC → BN([C]/C=N\C)CC: 3.08 ± 0.02, 1.10 ± 0.02
- FC(Cl)C1NN1 → FC(Cl)[C-]1N[NH2+]1: 3.21 ± 0.02, 2.10 ± 0.02
- CC1=NCC(C)S1 → CC1=[NH+][CH-]C(C)S1: 3.33 ± 0.02, 1.87 ± 0.02
- CCC1=C(C)CC1/C=N\N → CCC1=C(C)CC1[C]NN: 3.45 ± 0.03, 1.77 ± 0.03
- C=NN/C(=C/N)CC → [CH]NN/C(=C/N)CC: 3.55 ± 0.02, 1.71 ± 0.02
- C=N/[NH+]=[Si-]/N → [CH]N/[NH+]=[Si-]/N: 3.57 ± 0.02, 1.72 ± 0.02